Calculated relative energies of isomers, kcal/mol (gas phase, no zero-point energy; best shapes found; ±0.7 kcal/mol)

C=C(C(C)=O)[C@@H](N)[C@H](C)C=S < C=C1O[C@H](S)[C@@H](C)[C@H](N)C1=C < C=C(O)C(=C)[C@@H](N)[C@H](C)C=S
0.0, 1.2, 7.6

NC(=O)NC1(Cl)CCC1 < CCC/C(Cl)=N/C(=N)O < N/C(O)=N\C1(Cl)CCC1
0.0, 9.7, 12.3

CC1=CC(Cl)OC=C1 < CC(/C=C\Cl)=C/C=O < C[C@]12C=CO[C@H]1[C@H]2Cl
0.0, 10.5, 20.6

C#C/[N+]([BH2-]C(=S)Cl)=C\N=C < C=NC1C2=C[N+]21[BH2-]C(=S)Cl < C=NC1=C=CN1[BH2-]C(=[SH+])Cl
0.0, 50.3, 77.7

C=C(Br)C(=C=CC)CC=O < C#C/C(CC=O)=C(/Br)CC < C#C[C@]1(CC=O)CC[C@@H]1Br < C=C=C(CC=O)C1(Br)CC1 < CC[C@]1(Br)C2=C=CO[C@H]1C2 < CC[C@]1(Br)O[C@@H]2C=C=C1C2
0.0, 0.6, 7.3, 9.4, 49.7, 57.8

Cc1c[nH]c(CO)c1 < CC1=CC(CO)=NC1 < CC1=CC(CO)N=C1
0.0, 9.2, 12.4